[R]C=N with dimethylamine (addition): computed barriers against R (gas phase, electronic energies; relative to separate molecules; lowest routes found; ±0.5 kcal/mol)

R = trifluoromethyl: CNC.N=CC(F)(F)F → CN(C)C(N)C(F)(F)F

| R | barrier relative to R = H (kcal/mol) | reaction energy (kcal/mol) |
|---|---|---|
| trifluoromethyl | -2.6 | -21.9 |
| fluoromethyl | -1.8 | -18.8 |
| cyanomethyl | -1.5 | -19.3 |
| H | 0.0 | -21.4 |
| silyl | 0.3 | -17.7 |
| aminomethyl | 1.1 | -17.4 |
| cyclopropyl | 3.6 | -16.1 |
| 2-hydroxyethyl | 6.1 | -15.7 |
| amino | 6.6 | -10.3 |
(R = H: 33.5 kcal/mol)